Calculated reaction energies (gas phase, no zero-point energy; reactants and products apart; closed-shell steps only; from a machine-learned potential)

Reactions of CC#CNOC

| product | reaction energy (kJ/mol) | kind |
|---|---|---|
| C=O.CC=C=N | -155 ± 2 | loss of formaldehyde |
| C=C=C=N.CO | -65 ± 2 | loss of methanol |

Reactions of CC(C)=NC=S.OC1(F)NS1

| product | reaction energy (kJ/mol) | kind |
|---|---|---|
| CC(C)(/N=C\S)OC1(F)NS1 | -44 ± 3 | addition |

Reactions of C#CC/C(N)=C/O

| product | reaction energy (kJ/mol) | kind |
|---|---|---|
| C=C1CC1(N)C=O | -10 ± 2 |  |

Reactions of C/C(CF)=N\O.N=CCC(F)Br

| product | reaction energy (kJ/mol) | kind |
|---|---|---|
| C=C(CF)N(O)[C@@H](N)C[C@@H](F)Br | -17 ± 4 | addition |
| C[C@@](CF)(N=O)NCC[C@@H](F)Br | +6 ± 4 | addition |
| C/C(CF)=N\OC=N.CC(F)Br | -12 ± 4 |  |

Reactions of CC#C/C(=C/C)N(C)S

| product | reaction energy (kJ/mol) | kind |
|---|---|---|
| CC#C/C(CC)=[N+](\C)[S-] | -33 ± 3 | [1,4] hydrogen shift |
| C=C/C(C#CC)=N/C.S | +26 ± 3 | loss of hydrogen sulfide |
| C=NS.CC=C=C=CC | +112 ± 3 |  |
| C=C=[C-]/C(=C/C)[NH+](C)S | +268 ± 3 | [1,5] hydrogen shift |
| C=C=C=C(CC)N(C)S | +34 ± 3 | [1,5] hydrogen shift |

Reactions of NC1CNC(=O)S1

| product | reaction energy (kJ/mol) | kind |
|---|---|---|
| N=CCNC(=O)S | +70 ± 2 |  |
| NC1CN=C(O)S1 | +53 ± 2 | [1,3] hydrogen shift |
| N/C=C/NC(=O)S | +74 ± 2 |  |
| NC(S)CN=C=O | +69 ± 2 |  |
| CNC(=O)SC=N | +66 ± 2 |  |

Reactions of CCC1=CP(C)CN1C

| product | reaction energy (kJ/mol) | kind |
|---|---|---|
| CC[C@@]12[C@H](C)P1CN2C | +103 ± 3 |  |
| CCC1C=P(C)=CN1C | +217 ± 3 | [1,4] hydrogen shift |

Reactions of C[C@@H]1C[C@@H](F)S1.Cl[C@@H]1PS[C@H]1Cl

| product | reaction energy (kJ/mol) | kind |
|---|---|---|
| C[C@@H]1C[C@@H](S[C@@H](Cl)[C@H](Cl)PF)S1 | -89 ± 4 |  |

Reactions of N=NC1(Br)CCC(=O)C1

| product | reaction energy (kJ/mol) | kind |
|---|---|---|
| [NH2+]=NC1(Br)CC=C([O-])C1 | +185 ± 9 | [1,5] hydrogen shift |
| N#N.O=C1CCC(Br)C1 | -224 ± 3 | loss of nitrogen |
| Br.N=NC1=CC(=O)CC1 | +55 ± 3 | loss of hydrogen bromide |
| O[C@@]12CC[C@@](Br)(C1)N=N2 | -6 ± 3 |  |
| N=N[C@@H]1CCC(=O)[C@@H]1Br | +14 ± 3 |  |

Reactions of CC[SiH2]/C(N)=C(\N)S

| product | reaction energy (kJ/mol) | kind |
|---|---|---|
| CC[SiH2]/C(N)=C(\[NH3+])[S-] | +70 ± 2 | [1,3] hydrogen shift |
| CC[SiH2]C(N)=C=N.S | +124 ± 2 | loss of hydrogen sulfide |
| CC[SiH2]C(N)C(=N)S | -3 ± 2 | [1,3] hydrogen shift |
| CC.N=C(S)C(N)=[SiH2] | +174 ± 2 | loss of ethane |
| CC[SiH2]C(=N)C(N)S | +14 ± 2 | [1,3] hydrogen shift |

Reactions of N#CC1=C(O)C(O)C1

| product | reaction energy (kJ/mol) | kind |
|---|---|---|
| C=C(C#N)/C(O)=C/O | -34 ± 2 | ring opening |
| N=C=C1CC(O)C1=O | +56 ± 2 | [1,5] hydrogen shift |
| N#C[C@@]1([C]O)C[C@@H]1O | +186 ± 2 | [1,2] shift of a group |
| N#C/C(=C\O)CC=O | -57 ± 2 |  |
| N#C[C@@H]1C[C@H]2O[C@@]12O | +64 ± 2 |  |
| N#C[C@@H]1C[C@@H](O)C1=O | -27 ± 2 |  |
| N#CC(=C=O)CCO | -29 ± 2 |  |
| C/C(C#N)=C(/O)C=O | -76 ± 2 |  |

Reactions of CCC1=C=C(O)O[C@@H](C)[C@H]1O

| product | reaction energy (kJ/mol) | kind |
|---|---|---|
| CCC(=C=C=O)[C@H](O)[C@H](C)O | -48 ± 2 |  |
| CCC#C[C@H](O)O[C@@H](C)C=O | -14 ± 2 |  |
| CCC#C[C@]1(O)O[C@@H](C)[C@H]1O | -6 ± 2 | [1,3] shift of a group |
| CCC=C=C(O)OC(C)C=O | -4 ± 2 |  |
| CCOC(O)=C=C(C=O)CC | -35 ± 2 |  |